Isomers by computed energy, kcal/mol (gas phase, electronic energies; best shapes found; ±0.4 kcal/mol)

C[C@H]1C[C@H]2CC[C@@H]1C(=O)O2 < C[C@H]1C=CCC[C@@H]1C(=O)O < CC1=C[C@H]2CC[C@@H]1C2(O)O < C[C@@H]1[C@@H]2CC=C[C@H]1C2(O)O
0.0, 3.3, 23.8, 35.9